Calculated reactions, lowest barriers found (electronic energies, gas phase; reactants and products apart; closed-shell steps only; from a machine-learned potential)

C=CCCCl.NO
* CC(CCCl)ON, barrier 47.6 ± 0.5 kcal/mol, ΔE = -20.9 ± 0.5 kcal/mol  (addition)
* NOCCCCCl, barrier 52.1 ± 0.5 kcal/mol, ΔE = -17.0 ± 0.5 kcal/mol  (addition)

---

C=CC(=C)C.C[Si](C)(C)CCl
* C/C=C(/C)CC[Si](C)(C)CCl, barrier 57.1 ± 2.1 kcal/mol, ΔE = -18.5 ± 0.8 kcal/mol  (addition)
* C=C[C@H](C)C[C@@H](Cl)[Si](C)(C)C, barrier 84.6 ± 0.8 kcal/mol, ΔE = -19.2 ± 0.8 kcal/mol  (addition)

---

C=CC(=C)C.Nc1ccc(CCl)cc1
* CC1=CC[C@H]2C(N)=CC=C(CCl)[C@H]2C1, barrier 37.4 ± 1.0 kcal/mol, ΔE = -13.4 ± 1.0 kcal/mol  ([4+2] cycloaddition)
* CC1=CC[C@]2(CCl)C=CC(N)=C[C@@H]2C1, barrier 38.6 ± 1.0 kcal/mol, ΔE = -9.2 ± 1.0 kcal/mol  ([4+2] cycloaddition)

---

C=CC(=C)C.CP(C)CCl
* C/C=C(/C)CC(Cl)P(C)C, barrier 52.3 ± 2.1 kcal/mol, ΔE = -22.0 ± 0.7 kcal/mol  (addition)
* C=C(C)[C@H](C)[C@H](Cl)P(C)C, barrier 53.8 ± 2.1 kcal/mol, ΔE = -20.6 ± 0.7 kcal/mol  (addition)
* CC(C)=CCCP(C)CCl, barrier 57.2 ± 2.1 kcal/mol, ΔE = -20.4 ± 0.7 kcal/mol  (addition)
* C=C[C@H](C)C[C@H](Cl)P(C)C, barrier 82.9 ± 0.8 kcal/mol, ΔE = -19.2 ± 0.7 kcal/mol  (addition)
* C=C[C@H](C)C[C@@H](Cl)P(C)C, barrier 83.7 ± 0.7 kcal/mol, ΔE = -19.3 ± 0.7 kcal/mol  (addition)

---

C=CC(=C)C.CS(=O)(=O)CCl
* C=CC(C)(C)OS(C)(=O)=CCl, barrier 55.8 ± 0.8 kcal/mol, ΔE = 34.2 ± 0.8 kcal/mol  (addition)
* C=C(C)C(C)OS(C)(=O)=CCl, barrier 58.0 ± 0.8 kcal/mol, ΔE = 31.3 ± 0.8 kcal/mol  (addition)
* C=C(C)C(C)OS(=C)(=O)CCl, barrier 62.3 ± 0.8 kcal/mol, ΔE = 31.3 ± 0.8 kcal/mol  (addition)
* C=C(C)CCOS(C)(=O)=CCl, barrier 66.4 ± 0.8 kcal/mol, ΔE = 33.9 ± 0.8 kcal/mol  (addition)
* C=C(C)CCOS(=C)(=O)CCl, barrier 67.4 ± 0.8 kcal/mol, ΔE = 34.9 ± 0.8 kcal/mol  (addition)
* C=CC(C)COS(=C)(=O)CCl, barrier 69.5 ± 0.9 kcal/mol, ΔE = 35.8 ± 0.8 kcal/mol  (addition)
* CC1=CCOS(C)(=O)(CCl)C1, barrier 71.6 ± 0.9 kcal/mol, ΔE = 41.3 ± 0.8 kcal/mol  ([4+2] cycloaddition)
* CC1=CCS(C)(=O)(CCl)OC1, barrier 76.3 ± 0.9 kcal/mol, ΔE = 40.6 ± 0.8 kcal/mol  ([4+2] cycloaddition)
* C=C(C)C(C)CS(=O)(=O)CCl, barrier 82.9 ± 0.8 kcal/mol, ΔE = -20.0 ± 0.8 kcal/mol  (addition)
* C=CC1(C)CO1.CS(=O)CCl, barrier 96.7 ± 0.9 kcal/mol, ΔE = 26.4 ± 0.8 kcal/mol

---

C#CCCl.C=CC(=C)C
* CC1=CCC(CCl)=CC1, barrier 23.1 ± 0.6 kcal/mol, ΔE = -63.5 ± 0.6 kcal/mol  ([4+2] cycloaddition)
* C=CC(=C)C/C=C/CCl, barrier 32.6 ± 0.6 kcal/mol, ΔE = -38.5 ± 0.6 kcal/mol  (addition)
* C=CC(=C)CC(=C)CCl, barrier 33.0 ± 0.6 kcal/mol, ΔE = -39.2 ± 0.6 kcal/mol  (addition)
* C=CC(C)(C)C=C=CCl, barrier 34.8 ± 0.6 kcal/mol, ΔE = -22.6 ± 0.6 kcal/mol  (addition)

---

C=CC(=C)C.ClCc1ccccc1
* CC1=CC[C@]2(CCl)C=CC=C[C@@H]2C1, barrier 36.9 ± 0.9 kcal/mol, ΔE = -9.9 ± 0.9 kcal/mol  ([4+2] cycloaddition)

---

C=CC(=C)C.CC(C)CCl
* C=C(C)[C@H](C)[C@@H](Cl)C(C)C, barrier 54.5 ± 2.1 kcal/mol, ΔE = -19.8 ± 0.7 kcal/mol  (addition)
* CC(C)=CCCC(C)CCl, barrier 58.4 ± 2.1 kcal/mol, ΔE = -20.9 ± 0.7 kcal/mol  (addition)
* C=CC(C)(C)C(Cl)C(C)C, barrier 88.2 ± 0.7 kcal/mol, ΔE = -17.8 ± 0.7 kcal/mol  (addition)

---

C=CC(=C)C.ClCOc1ccccc1
* C=C[C@]1(C)C[C@@H]2C=C[C@H]1C(OCCl)=C2, barrier 39.4 ± 1.1 kcal/mol, ΔE = 7.8 ± 1.0 kcal/mol  ([4+2] cycloaddition)
* CC1=CC[C@H]2C(OCCl)=CC=C[C@H]2C1, barrier 39.5 ± 1.0 kcal/mol, ΔE = -11.3 ± 1.0 kcal/mol  ([4+2] cycloaddition)
* C/C=C(/C)Cc1ccc(OCCl)cc1, barrier 45.2 ± 2.2 kcal/mol, ΔE = -22.6 ± 1.0 kcal/mol  (addition)

---

CCl.CS
* CSC.Cl, barrier 62.4 ± 0.3 kcal/mol, ΔE = -5.6 ± 0.3 kcal/mol
* C.C=S.Cl, barrier 76.5 ± 0.3 kcal/mol, ΔE = 16.9 ± 0.3 kcal/mol  (loss of hydrogen chloride)

---

CS.OCCl
* CSCO.Cl, barrier 41.8 ± 0.4 kcal/mol, ΔE = -4.8 ± 0.4 kcal/mol
* CSCCl.O, barrier 72.6 ± 2.0 kcal/mol, ΔE = -9.0 ± 0.4 kcal/mol
* CSOCCl.[H][H], barrier 103.3 ± 0.4 kcal/mol, ΔE = 30.0 ± 0.4 kcal/mol

---

CS.O=C(O)CCCl
* CSC(=O)CCCl.O, barrier 42.5 ± 0.6 kcal/mol, ΔE = 1.4 ± 0.6 kcal/mol
* CSC(O)(O)CCCl, barrier 43.1 ± 0.6 kcal/mol, ΔE = 3.3 ± 0.6 kcal/mol  (addition)
* O.O=C(CS)CCCl, barrier 77.9 ± 0.6 kcal/mol, ΔE = 9.0 ± 0.6 kcal/mol
* CCCl.CSC(=O)O, barrier 79.8 ± 0.6 kcal/mol, ΔE = -2.8 ± 0.6 kcal/mol